[R]C=CC=CN (ring closure (ring of 4)): calculated barriers against R (gas phase, electronic energies; lowest routes found; ±2 kJ/mol)

R = isopropenyl: C=C(C)/C=C/C=C/N → C=C(C)[C@@H]1C=C[C@H]1N

barrier, kJ/mol
N/C=C/C=C/CC(=O)O → N[C@@H]1C=C[C@H]1CC(=O)O: 162
CC(C)(C)/C=C/C=C/N → CC(C)(C)[C@@H]1C=C[C@H]1N: 172
N/C=C/C=C/C1CO1 → N[C@@H]1C=C[C@H]1[C@@H]1CO1: 171
N/C=C/C=C/C(N)=O → NC(=O)[C@@H]1C=C[C@H]1N: 160
COC/C=C/C=C/N → COC[C@@H]1C=C[C@H]1N: 163
N/C=C/C=C/OC(F)(F)F → N[C@@H]1C=C[C@H]1OC(F)(F)F: 143
N/C=C/C=C/CF → N[C@@H]1C=C[C@H]1CF: 163
N/C=C/C=C/C(F)F → N[C@@H]1C=C[C@H]1C(F)F: 163
N/C=C/C=C/Br → N[C@@H]1C=C[C@H]1Br: 143
C/C=C/C=C/N → C[C@@H]1C=C[C@H]1N: 168
N/C=C/C=C/B(O)O → N[C@@H]1C=C[C@H]1B(O)O: 163
CC(=O)O/C=C/C=C/N → CC(=O)O[C@@H]1C=C[C@H]1N: 145
COC(=O)/C=C/C=C/N → COC(=O)[C@@H]1C=C[C@H]1N: 159
CC#C/C=C/C=C/N → CC#C[C@@H]1C=C[C@H]1N: 158
N/C=C/C=C/C1CC1 → N[C@@H]1C=C[C@H]1C1CC1: 167
CP(C)/C=C/C=C/N → CP(C)[C@@H]1C=C[C@H]1N: 162
C=C(C)/C=C/C=C/N → C=C(C)[C@@H]1C=C[C@H]1N: 161
N/C=C/C=C/N → N[C@@H]1C=C[C@H]1N: 151